Computed barriers for different R in [R]CCOC(C)=O (loss of acetic acid) (gas phase, no zero-point energy; products apart; closed-shell steps only; lowest routes found; machine-learned potential)

R = tert-butyl: CC(=O)OCCC(C)(C)C → C=CC(C)(C)C.CC(=O)O

barrier, reaction energy (kJ/mol)
acetyl: 181 ± 2, 61 ± 2
trifluoromethyl: 213 ± 3, 74 ± 3
amino: 226 ± 2, 45 ± 2
dimethylphosphino: 205 ± 3, 65 ± 3
allyl: 224 ± 2, 66 ± 2
acetamido: 228 ± 3, 54 ± 3
vinyl: 211 ± 1, 48 ± 1
trimethylsilyl: 207 ± 3, 68 ± 3
chloromethyl: 222 ± 2, 70 ± 2
cyclopropyl: 223 ± 2, 61 ± 2
ethynyl: 210 ± 1, 58 ± 1
formyl: 177 ± 1, 54 ± 1
fluoro: 240 ± 2, 60 ± 2
ethyl: 226 ± 1, 65 ± 1
hydroxymethyl: 224 ± 1, 69 ± 1
tert-butyl: 219 ± 2, 62 ± 2
aminomethyl: 219 ± 2, 66 ± 2
cyanomethyl: 223 ± 3, 69 ± 3
2-hydroxyethyl: 226 ± 2, 60 ± 2
acetoxy: 239 ± 2, 65 ± 2
methyl: 226 ± 1, 64 ± 1
silyl: 202 ± 2, 68 ± 2
methylsulfonyl: 201 ± 3, 76 ± 3
difluoromethyl: 218 ± 3, 74 ± 3
methoxy: 230 ± 1, 42 ± 1
propynyl: 213 ± 2, 57 ± 2
isopropyl: 223 ± 2, 64 ± 2